Computed reactions, easiest found (gas phase, electronic energies; products apart; from a machine-learned potential)

Start: CC1=C=C(F)OCC1
  C=C.CC#CC(=O)F   activation energy 28.2 ± 0.6 kcal/mol; reaction energy -7.3 ± 0.6 kcal/mol  (retro-[4+2] cycloaddition)
  C=C(C)C#CF.C=O   activation energy 50.1 ± 0.6 kcal/mol; reaction energy 28.9 ± 0.6 kcal/mol  (retro-[4+2] cycloaddition)

* * *

Start: O/C=C\COO
  C=CC=O.OO   activation energy 33.6 ± 0.3 kcal/mol; reaction energy 9.9 ± 0.2 kcal/mol
  C=CC(O)OO   activation energy 53.6 ± 0.3 kcal/mol; reaction energy -2.7 ± 0.2 kcal/mol  ([1,3] shift of a group)
  O=CCCOO   activation energy 65.8 ± 0.3 kcal/mol; reaction energy -6.6 ± 0.2 kcal/mol  ([1,3] hydrogen shift)
  OC1CCOO1   activation energy 67.9 ± 0.2 kcal/mol; reaction energy -16.4 ± 0.2 kcal/mol

* * *

Start: CCC(Br)=C=COC
  Br.CC=C=C=COC   activation energy 49.9 ± 0.6 kcal/mol; reaction energy 27.9 ± 0.7 kcal/mol  (loss of hydrogen bromide)
  C#CC(Br)CC.C=O   activation energy 55.1 ± 0.6 kcal/mol; reaction energy 14.7 ± 0.6 kcal/mol  (loss of formaldehyde)
  CC/C(Br)=C(/C)C=O   activation energy 65.3 ± 0.6 kcal/mol; reaction energy -34.8 ± 0.6 kcal/mol  ([1,3] shift of a group)
  C=C.COCC#CBr   activation energy 68.4 ± 0.6 kcal/mol; reaction energy 40.4 ± 0.6 kcal/mol  (loss of ethylene)
  C#C/C(Br)=C/C.CO   activation energy 71.8 ± 0.6 kcal/mol; reaction energy 19.3 ± 0.6 kcal/mol  (loss of methanol)